Calculated reactions, lowest barriers found (gas phase, electronic energies; products apart; closed-shell steps only; ±2 kJ/mol)

# CC(O)NN=C=O
- CC(=N)O.N#CO: ΔE -16 kJ/mol, barrier 220 kJ/mol
- CC1NN=C(O)O1: ΔE -11 kJ/mol, barrier 222 kJ/mol
- C/C=N\N=C=O.O: ΔE +27 kJ/mol, barrier 231 kJ/mol  (loss of water)
- CC=O.N=NC=O: ΔE +125 kJ/mol, barrier 249 kJ/mol  (loss of acetaldehyde)
- CNC(O)N=C=O: ΔE -99 kJ/mol, barrier 310 kJ/mol
- CC(N=C=O)NO: ΔE +24 kJ/mol, barrier 316 kJ/mol